Calculated barriers (gas phase, electronic energies; ±3 kJ/mol)

**CN[C@]1(C)OCO[C@H]1C**
- C=C(NC)C(C)OCO: barrier 195 kJ/mol
- C=O.CN[C@]1(C)O[C@H]1C: barrier 201 kJ/mol  (loss of formaldehyde)
- C/N=C(/C)C(C)OCO: barrier 244 kJ/mol
- C[NH2+]C1(C)OCO[C-]1C: barrier 294 kJ/mol  ([1,3] hydrogen shift)
- C=C1OCOC1C.CN: barrier 317 kJ/mol  (loss of methylamine)